Computed reactions, easiest found (gas phase, no zero-point energy; products apart; closed-shell steps only)

**C=C1CN(OC)C1O**
* C=C(C=O)CNOC, barrier 181 ± 2 kJ/mol, reaction energy -44 ± 2 kJ/mol
* C=C1C=NC1O.CO, barrier 249 ± 2 kJ/mol, reaction energy -54 ± 2 kJ/mol
* C=CCN(C=O)OC, barrier 291 ± 2 kJ/mol, reaction energy -81 ± 2 kJ/mol


**C[C@H]1CC=CO[C@H]1C**
* C=CC(C)CCC=O, barrier 243 ± 1 kJ/mol, reaction energy 38 ± 1 kJ/mol
* C/C=C(/C)CCC=O, barrier 307 ± 1 kJ/mol, reaction energy 27 ± 1 kJ/mol


**CC1=C(O)[C@]2(CCO2)[C@H](C)C1**
* C=C1C(O)=C(C)CC1C.C=O, barrier 219 ± 9 kJ/mol, reaction energy 48 ± 2 kJ/mol
* C=C.CC1=C(O)C(=O)C(C)C1, barrier 246 ± 2 kJ/mol, reaction energy -12 ± 2 kJ/mol
* CC1=CC(C)C(CCO)=C1O, barrier 250 ± 2 kJ/mol, reaction energy -48 ± 2 kJ/mol
* CCOC1=C(O)C(C)=CC1C, barrier 297 ± 2 kJ/mol, reaction energy 1 ± 2 kJ/mol


**C[C@H]1N[C@@H](O)[C@H](F)NO1**
* CC1NC(O)=CNO1.F, barrier 193 ± 3 kJ/mol, reaction energy 50 ± 3 kJ/mol
* C[C@H]1N[C@@H](O)C=NO1.F, barrier 211 ± 3 kJ/mol, reaction energy 26 ± 3 kJ/mol
* C[C@@H](N)ON[C@@H](F)C=O, barrier 214 ± 3 kJ/mol, reaction energy 28 ± 3 kJ/mol
* C[C@H]1N=C[C@H](F)NO1.O, barrier 238 ± 3 kJ/mol, reaction energy 49 ± 3 kJ/mol
* C/C=N/[C@@H](O)[C@H](F)NO, barrier 265 ± 3 kJ/mol, reaction energy 29 ± 3 kJ/mol
* C[C@H](O)N[C@@H](O)C(=N)F, barrier 315 ± 3 kJ/mol, reaction energy -153 ± 3 kJ/mol
* CC(NC=O)ONCF, barrier 345 ± 3 kJ/mol, reaction energy -27 ± 3 kJ/mol